Easiest calculated reactions found for C=C/C=C/c1ccc(C(F)(F)F)cc1, by partner (electronic energies, gas phase; relative to separate molecules; closed-shell steps only; ±0.05 eV)

| partner | products | barrier (eV) | reaction energy (eV) |
|---|---|---|---|
| phosphine | FC(F)(F)c1ccc(C/C=C\CP)cc1 | 1.72 | -0.78 |
| silane | C/C=C\C([SiH3])c1ccc(C(F)(F)F)cc1 | 1.37 | -1.04 |
| formic acid | C=CCC(OC=O)c1ccc(C(F)(F)F)cc1 | 1.76 | -0.35 |
| hydrazine | C=CCC(NN)c1ccc(C(F)(F)F)cc1 | 2.37 | -0.61 |
| hydrogen bromide | FC(F)(F)c1ccc(C/C=C\CBr)cc1 | 1.14 | -0.59 |